Lowest calculated barriers found (electronic energies, gas phase; reactants and products apart; machine-learned potential)

reaction, reaction energy, barrier (kcal/mol)
C[C+]1CCC(CC(=O)O)C1>>CC1CC[C+](CC(=O)O)C1,8.3 ± 0.4,20.1 ± 0.4
C[C+]1CCC(CC(=O)O)C1>>C[C@@H]1CC[CH+][C@@H](C(=O)O)C1,16.4 ± 0.4,43.3 ± 0.4
C[C+]1CCC(CC(=O)O)C1>>CC1(CC(=O)O)C[CH+]CC1,18.1 ± 0.4,53.4 ± 0.4
C/N=C/OC(C)=O.Nc1ccccc1>>CN[C@@H](OC(C)=O)[C@@H]1C=CC=CC1=N,11.7 ± 1.0,40.7 ± 1.0
NCCCCCP(=O)(O)O>>NCCCCCP(=O)=O.O,43.9 ± 0.7,48.6 ± 0.7
NCCCCCP(=O)(O)O>>NCCCCC=P(O)(O)O,44.6 ± 0.7,68.8 ± 0.7
NCCCCCP(=O)(O)O>>CCCCCN.O=P(=O)O,42.3 ± 0.7,69.6 ± 0.7
NCCCCCP(=O)(O)O>>C=CCCCP(=O)(O)O.N,13.7 ± 0.7,74.9 ± 0.7
NCCCCCP(=O)(O)O>>C=CCCN.C=P(O)(O)O,64.5 ± 0.7,86.3 ± 0.7
NCCCCCP(=O)(O)O>>C=N.CCCCP(=O)(O)O,20.7 ± 0.7,107.8 ± 0.7